Calculated barriers (gas phase, no zero-point energy; closed-shell steps only)

product, barrier (kcal/mol)

C=C1CN(O)C1
C=CC[N+](=C)[O-]	68.7 ± 0.4
OCC12CN1C2	73.5 ± 2.1

C[C@]12CC[C@H](C1)[C@H](O)S2
C[C@]1(S)CC[C@@H](C=O)C1	46.0 ± 0.6
C=C1CC[C@@H]([C@H](O)S)C1	69.0 ± 0.6
CC1=C[C@H]([C@H](O)S)CC1	70.2 ± 2.1
CC12CCC(=CS1)C2.O	88.8 ± 0.6
CC1(SC=O)CCCC1	90.7 ± 0.6